Isomers, calculated energies in kcal/mol (gas phase, electronic energies; best shapes found; ±0.5 kcal/mol)

CO/C(C)=N/C=O < COC1COC=N1 < COC1N=CCO1 < C1O[C@@H]2CO[C@H]1N2 < COC/C=N\C=O < [C-]#[N+]C(CO)OC
0.0, 11.4, 15.4, 15.5, 21.9, 32.1

---

CC1=C2SCNC2CC=C1 < C=NC1CCC=C(C)C1=S < C=NC1=C(S)C(C)=CCC1 < C=NC1CC=CC(C)=C1S < C=CC1CN=CC(S)=C1C
0.0, 13.2, 14.0, 17.9, 18.1

---

CP(C)(=O)C[SiH3] < C=P(C)(C)O[SiH3] < CP(C)(O)=C[SiH3] < C=P(C)(O)C[SiH3]
0.0, 13.1, 27.2, 36.3

---

CC=C=NC(=O)C(C)CO < [C-]#[N+]C(=O)C(C)COCC < CC=C=N/C(O)=C(\C)CO < C=CC1=N[C@@]1(O)[C@H](C)CO
0.0, 6.6, 13.7, 22.1

---

C[C@@H]1CO[C@@H](CS)O[C@@H]1O < C[C@@]1(CO)CO[C@H](CS)O1 < C/C(=C/O)COC(O)CS
0.0, 6.6, 14.2

---

CC(C#N)CC=O < C/C=C1\COC=N1 < CC=C=NC(C)=O < C=COC(C)C#N < C/C=C/N=C\C=O < CC=C=NCC=O < CC#C/N=C/OC < CC#C/N=C\CO < CC=C=NC1CO1
0.0, 9.3, 18.5, 20.9, 26.7, 33.9, 44.7, 49.7, 52.7